Lowest calculated barriers found (gas phase, electronic energies; reactants and products apart; closed-shell steps only; from a machine-learned potential)

C[SiH2]C(=O)CCF
  C=C.C[SiH2]F.[C-]#[O+]   barrier 189 ± 2 kJ/mol; energy change -95 ± 2 kJ/mol
  C=CC(=O)[SiH2]C.F   barrier 245 ± 2 kJ/mol; energy change +49 ± 2 kJ/mol  (loss of hydrogen fluoride)
  C/[SiH]=C(/O)CCF   barrier 263 ± 2 kJ/mol; energy change +113 ± 2 kJ/mol  ([1,3] hydrogen shift)
  C/[SiH]=C(\O)CCF   barrier 263 ± 2 kJ/mol; energy change +113 ± 2 kJ/mol  ([1,3] hydrogen shift)
  C[SiH2]/C(O)=C/CF   barrier 270 ± 2 kJ/mol; energy change +18 ± 2 kJ/mol  ([1,3] hydrogen shift)

* * *

CCC(C)(N)CSC
  CCC(C)(CS)NC   barrier 317 ± 2 kJ/mol; energy change +28 ± 2 kJ/mol
  C/C=C(\C)CSC.N   barrier 320 ± 2 kJ/mol; energy change +66 ± 2 kJ/mol  (loss of ammonia)
  C.CCC(=N)CSC   barrier 355 ± 9 kJ/mol; energy change +51 ± 2 kJ/mol  (loss of methane)
  CCC(C)=N.CSC   barrier 408 ± 2 kJ/mol; energy change +67 ± 2 kJ/mol

* * *

CCCCC1C=CCC1
  CCCCC1=CC=CC1.[H][H]   barrier 265 ± 2 kJ/mol; energy change +123 ± 2 kJ/mol  (loss of hydrogen)
  C.C=CCC1C=CCC1   barrier 406 ± 8 kJ/mol; energy change +87 ± 2 kJ/mol  (loss of methane)
  C1CC[C@@H]2CC[C@H](C1)C2   barrier 455 ± 2 kJ/mol; energy change -55 ± 2 kJ/mol

* * *

C/C=N/C(C)=C(/C)NN
  CC/N=C(C)\C(C)=N\N   barrier 133 ± 3 kJ/mol; energy change -20 ± 3 kJ/mol  ([1,5] hydrogen shift)
  CC(=N)/C(C)=N\C(C)N   barrier 210 ± 9 kJ/mol; energy change -98 ± 3 kJ/mol  ([1,5] shift of a group)
  CC1=N[C@H](C)NN[C@H]1C   barrier 221 ± 3 kJ/mol; energy change -51 ± 3 kJ/mol

* * *

CC#CC(=N)N
  C=C=C=C(N)N   barrier 227 ± 2 kJ/mol; energy change +71 ± 2 kJ/mol  ([1,5] hydrogen shift)
  CC#CC#N.N   barrier 278 ± 2 kJ/mol; energy change +40 ± 2 kJ/mol  (loss of ammonia)
  CC(N)=C=C=N   barrier 286 ± 2 kJ/mol; energy change +45 ± 2 kJ/mol  ([1,3] shift of a group)
  C#CC.N=C=N   barrier 355 ± 2 kJ/mol; energy change +102 ± 2 kJ/mol
  C#CC.N#CN   barrier 418 ± 2 kJ/mol; energy change +87 ± 2 kJ/mol

* * *

C=N[C@H](Cl)C[C@@H]1C[C@@H](O)S1
  C=N[C@H](Cl)C[C@@H](S)CC=O   barrier 174 ± 3 kJ/mol; energy change -22 ± 3 kJ/mol
  C=NC(Cl)CCCC(O)=S   barrier 295 ± 9 kJ/mol; energy change -49 ± 3 kJ/mol
  C=N[C@H](Cl)C[C@H](C)SC=O   barrier 353 ± 3 kJ/mol; energy change -40 ± 3 kJ/mol

* * *

CC1ONCN1PN
  C=CN(CNO)PN   barrier 228 ± 2 kJ/mol; energy change +41 ± 2 kJ/mol
  C=NOC(C)NPN   barrier 274 ± 2 kJ/mol; energy change -13 ± 2 kJ/mol
  [CH2-]C1ONC[NH+]1PN   barrier 317 ± 2 kJ/mol; energy change +304 ± 2 kJ/mol  ([1,3] hydrogen shift)

* * *

C#CC/C(C)=[O+]\C(C)=O
  C#C/C=C(\C)OC(C)=[OH+]   barrier 88 ± 2 kJ/mol; energy change -1 ± 2 kJ/mol  ([1,5] hydrogen shift)

* * *

CC(N)=C=CC(C)N
  CC(=N)/C=C/C(C)N   barrier 207 ± 2 kJ/mol; energy change -78 ± 2 kJ/mol  ([1,3] hydrogen shift)
  C/C(N)=C\[C@H]1N[C@H]1C   barrier 207 ± 2 kJ/mol; energy change -11 ± 2 kJ/mol
  C#CC(C)N.CC=N   barrier 233 ± 2 kJ/mol; energy change +102 ± 2 kJ/mol
  C=C(N)/C=C/C(C)N   barrier 258 ± 2 kJ/mol; energy change -65 ± 2 kJ/mol  ([1,3] hydrogen shift)
  CC(N)=C=[C-]C(C)[NH3+]   barrier 272 ± 2 kJ/mol; energy change +260 ± 2 kJ/mol  ([1,3] hydrogen shift)
  C=CC=C=C(C)N.N   barrier 306 ± 2 kJ/mol; energy change +57 ± 2 kJ/mol  (loss of ammonia)

* * *

COOCc1ccc(C)cc1.O=COO
  COOCC1=C[C@H]2O[C@@]2(C)C=C1.O=CO   barrier 113 ± 3 kJ/mol; energy change -92 ± 3 kJ/mol

* * *

CC/C(=C/O)C(C)OC
  C/C=C(\CC)CO.C=O   barrier 229 ± 2 kJ/mol; energy change +75 ± 2 kJ/mol  (loss of formaldehyde)
  C.CC/C(C=O)=C\OC   barrier 263 ± 2 kJ/mol; energy change +35 ± 2 kJ/mol  (loss of methane)

* * *

CCC(Br)OC#N
  C/C=C\Br.N=C=O   barrier 151 ± 2 kJ/mol; energy change -36 ± 2 kJ/mol  (loss of isocyanic acid)
  CCC(Br)N=C=O   barrier 232 ± 2 kJ/mol; energy change -111 ± 2 kJ/mol  ([1,3] shift of a group)
  C/C=C\Br.N#CO   barrier 235 ± 2 kJ/mol; energy change +67 ± 2 kJ/mol
  CCC=O.N#CBr   barrier 239 ± 2 kJ/mol; energy change +37 ± 2 kJ/mol
  CC(CBr)OC#N   barrier 333 ± 2 kJ/mol; energy change -12 ± 2 kJ/mol